Loss of acetylene: 4 computed examples (gas phase, no zero-point energy; products apart; closed-shell steps only; from a machine-learned potential, ±0.017 eV)

(barrier, reaction energy; eV)
- C=CC(=C)C#COC → C#C.C=C=C=COC: 3.23, +1.80
- C=CS/C=C\S → C#C.S=CCS: 2.77, +1.66
- C#C[C@@](C)(C=C)[Si@@H](C)CC → C#C.C=C=C(C)[SiH](C)CC: 2.90, +1.48
- C=CC(C)/C=C(\O)CC → C#C.C/C=C/C(O)CC: 3.36, +1.90